Calculated reactions (gas phase, no zero-point energy; machine-learned potential, ±3 kJ/mol)

reactant: C#C/C=C/[C@@H](CC)C[C@H:1]([OH:2])[Cl:3]
product: C#C/C=C/C(CC)C[CH:1]=[O:2].[ClH:3]
bonds: broken C1-Cl3, O2-H4; formed Cl3-H4
barrier: 143 kJ/mol

reactant: C#C/[CH:1]=C/[C@@H:2](CC)[CH2:3][C@H:4](O)Cl
product: C#C[CH2:1]/C=[CH:2]\CC.O[C:4](Cl)=[CH2:3]
bonds: broken C2-C3, C4-H5; formed C1-H5
barrier: 286 kJ/mol

reactant: C#C/C=C/[C@@H](CC)[CH2:1][C@@H:2](Cl)[OH:3]
product: C#C/C=C/C(CC)[CH3:1].Cl[CH:2]=[O:3]
bonds: broken C1-C2, O3-H4; formed C1-H4
barrier: 395 kJ/mol

reactant: C#C/[CH:1]=[CH:2]/[C@@H](CC)C[C@H:3](O)Cl
product: C#C[C@@H:1]1[CH2:2][C@@H](CC)C[C@:3]1(O)Cl
bonds: broken C3-H4; formed C1-C3, C2-H4
barrier: 430 kJ/mol